Isomers by computed energy, kJ/mol (gas phase, no zero-point energy; best shapes found)

isomer,energy
CC(F)(F)C1=NC1,0
C=NC1CC1(F)F,6 ± 2
NCC1=CC1(F)F,50 ± 2
FC1(F)CC12CN2,77 ± 2
CC(F)(F)C1=CN1,138 ± 2

isomer,energy
CC(O)N(C)C(=S)C#N,0
CN1[C@@H](O)C[C@@H]1C#[N+][S-],178 ± 9
CC(O)N(C)C#CN=S,258 ± 9

isomer,energy
C=C=CCC1=NCCO1,0
C#CCC1(C)N=CCO1,18 ± 3
C#C/C=C1\CNCCO1,67 ± 3
C#C/C=C1/CNCCO1,71 ± 3
C#CCC12CN1CCO2,121 ± 3
C#C/C=C1\CN1CCO,197 ± 3
C#CCC1=[N+]([CH2-])CCO1,230 ± 3
C#CCC1=CN1CCO,333 ± 3

isomer,energy
CC[C@@](O)(F)[C@@H](C)/C(C)=C/S,0
CC[C@@](O)(F)[C@@H](C)[C@@H](C)C=S,11 ± 3
CC[C@H](C)[C@](F)(CC)OC=S,25 ± 3

isomer,energy
C=C[C@@H]1O[SiH2][C@@H]2CN=C2O1,0
C[C@H]1[C@@H]2O[SiH2][C@]13C=N[C@@H]3O2,15 ± 3
C#C[SiH2]OC(C=C)OC=N,49 ± 3
C=C[C@@H]1O[SiH2]C2=CN[C@@H]2O1,55 ± 3
C1C[C@@H]2N[C@@H]3O[C@H]1O[SiH]=C23,168 ± 3

isomer,energy
CC(C)=C=NS,0
CC1C/C1=[NH+]/[S-],77 ± 2
CC1=C(NS)C1,112 ± 2